Calculated reactions, lowest barriers found (gas phase, electronic energies; reactants and products apart; closed-shell steps only; from a machine-learned potential)

C[C@H]1CCC[C@](C)(N)N1

| product | barrier (kcal/mol) | reaction energy (kcal/mol) |
|---|---|---|
| CC(=N)CCCC(C)N | 60.1 ± 0.6 | +13.6 ± 0.6 |
| CC1=NC(C)CCC1.N | 60.1 ± 0.6 | +10.5 ± 0.6 |
| C=C1CCCC(C)N1.N | 65.8 ± 0.6 | +15.4 ± 0.6 |

C=NC1N=CCO1

| product | barrier (kcal/mol) | reaction energy (kcal/mol) |
|---|---|---|
| C#N.C1=NCCO1 | 44.6 ± 0.5 | -1.7 ± 0.5 |
| CN1C2OC=CN21 | 53.7 ± 0.5 | +40.8 ± 0.5 |
| C/N=C\N=C/C=O | 53.9 ± 0.6 | +6.8 ± 0.5 |
| C=N.c1cocn1 | 56.4 ± 0.6 | +2.5 ± 0.5 |
| C=N/C=N/CC=O | 57.4 ± 0.5 | +4.9 ± 0.5 |
| C=NC1COC=N1 | 58.9 ± 2.1 | -6.6 ± 0.5 |
| C=N/C=N\CC=O | 60.5 ± 0.5 | +4.9 ± 0.5 |
| C=N[C]OCC=N | 73.2 ± 0.5 | +44.8 ± 0.5 |
| C=NC1=[NH+][CH-]CO1 | 74.5 ± 0.5 | +31.5 ± 2.1 |
| C=NC1N[C]CO1 | 76.0 ± 0.5 | +29.5 ± 0.5 |

C=NNCCF.CNC#N

| product | barrier (kcal/mol) | reaction energy (kcal/mol) |
|---|---|---|
| CNC(=N)C/N=N/CCF | 24.1 ± 0.7 | -20.2 ± 0.7 |
| CN=C=NCNNCCF | 25.0 ± 0.7 | -4.5 ± 0.7 |
| C=NN(CCF)C(=N)NC | 45.0 ± 0.7 | -18.5 ± 0.7 |
| C=NNCCF.CN=C=N | 72.7 ± 0.7 | +3.6 ± 0.7 |